Calculated barriers (gas phase, no zero-point energy; relative to separate molecules; from a machine-learned potential, ±0.6 kcal/mol)

Reactions of O=C(O)CS.O=COO

| product | barrier (kcal/mol) | kind |
|---|---|---|
| O=CO.O=[SH]CC(=O)O | 14.1 |  |
| O=C(CS)OC(O)OO | 14.7 | addition |
| O=COC(=O)CS.OO | 39.6 |  |